Isomers, calculated energies in kcal/mol (gas phase, no zero-point energy; best shapes found; machine-learned potential, ±0.6 kcal/mol)

isomer,energy
[NH2+]=C1CCC(Cl)=C1[O-],0
C=C(N)C(=O)C(=C)Cl,5
C=C(Cl)C1(O)CC1=N,39
C=C(Cl)C1(O)NC1=C,39

isomer,energy
BOC(=S)C(=C)CS,0
BOC(=S)C1CSC1,2
BOC(S)=C1CSC1,10
[BH3-]OC(=[SH+])C1=CSC1,36